Isomers by computed energy, kcal/mol (electronic energies, gas phase; best shapes found; from a machine-learned potential, ±0.6 kcal/mol)

isomer,energy
C=C1CCC(=O)C(O)C1,0
C=C1COC(=C)C(O)C1,26
C=C(C)COC(=C)C=O,33
C#CC(O)CC(=C)CO,55

---

isomer,energy
C=N/C=C\CPF,0
C=N[C@H](F)[C@H]1CP1,18
C=NC(F)/C=C/P,24

---

isomer,energy
CC1=C(C)C(N)(F)CC1,0
C=C(C)C(C)(F)C(C)=N,19
C=C(C)C(C)(F)C(=C)N,23
C=C1C[C@](C)(N)[C@]1(C)F,30

---

isomer,energy
BSCNC=O,0
BS/C=N\CO,21
BS/C=N/CO,21
BSCN1CO1,68

---

isomer,energy
C=C[C@]1(N)C[C@@H](N)CO1,0
C=CC(=N)CC(N)CO,6
C=C=C(N)CC(N)CO,21

---

isomer,energy
CC1(CCl)NCC(=C=O)[SiH2]N1,0
C/C(=C/Cl)NCC(=C=O)[SiH2]N,6
C/C(CCl)=N/CC(=C=O)[SiH2]N,7
C/C(CCl)=N\[SiH2]C(=C=O)CN,11
C/C(CCl)=N/[SiH2]C(=C=O)CN,11